Calculated start, saddle point and product (gas phase, electronic energies; from a machine-learned potential, ±0.6 kcal/mol)

C=COC(C)(N)COCC → CC=O.CCOCC(C)=N (loss of acetaldehyde)

Reactant (Å):
C 1.20 1.86 1.17
C 1.11 1.87 -0.16
O 1.05 0.88 -1.07
C 1.09 -0.52 -0.70
C 1.06 -1.24 -2.03
N 2.28 -0.90 0.02
C -0.13 -0.90 0.14
O -1.29 -0.53 -0.56
C -2.45 -0.57 0.26
C -2.60 0.68 1.11
H 1.22 0.98 1.79
H 1.24 2.81 1.67
H 1.09 2.82 -0.68
H 0.15 -0.98 -2.56
H 1.10 -2.31 -1.87
H 1.91 -0.92 -2.63
H 2.44 -0.31 0.82
H 3.09 -0.82 -0.58
H -0.09 -1.98 0.30
H -0.08 -0.41 1.12
H -3.29 -0.65 -0.43
H -2.44 -1.47 0.88
H -2.64 1.56 0.47
H -1.76 0.80 1.80
H -3.52 0.63 1.69

Transition state (Å), 31.3 kcal/mol above it:
C 1.56 1.83 1.35
C 1.14 2.16 0.05
O 0.27 1.54 -0.60
C 1.10 -0.69 -0.61
C 1.05 -0.86 -2.08
N 2.20 -0.42 0.04
C -0.08 -1.11 0.22
O -1.23 -1.13 -0.58
C -2.42 -1.15 0.19
C -2.76 0.21 0.78
H 0.85 1.34 2.01
H 2.30 2.45 1.83
H 1.73 2.93 -0.47
H 0.18 -0.33 -2.47
H 0.93 -1.92 -2.32
H 1.96 -0.48 -2.55
H 2.09 0.43 0.84
H 2.98 -0.19 -0.57
H 0.14 -2.11 0.61
H -0.16 -0.42 1.06
H -3.20 -1.45 -0.51
H -2.35 -1.91 0.97
H -2.78 0.96 -0.01
H -2.02 0.53 1.52
H -3.73 0.17 1.27

Product (Å), at -2.5 kcal/mol:
C 1.75 1.79 2.55
C 0.91 2.30 1.42
O -0.30 2.18 1.37
C 1.20 -0.74 -0.96
C 1.36 -1.48 -2.25
N 2.08 -0.00 -0.40
C -0.12 -0.91 -0.24
O -1.15 -0.98 -1.19
C -2.43 -1.10 -0.60
C -2.95 0.21 -0.02
H 1.13 1.36 3.33
H 2.36 2.61 2.95
H 1.45 2.79 0.60
H 0.64 -1.12 -2.97
H 1.15 -2.54 -2.10
H 2.37 -1.36 -2.64
H 2.43 1.04 2.15
H 2.94 -0.01 -0.96
H -0.08 -1.85 0.33
H -0.25 -0.08 0.46
H -3.09 -1.44 -1.40
H -2.41 -1.88 0.17
H -2.99 0.97 -0.80
H -2.32 0.58 0.78
H -3.95 0.06 0.37

Changing bonds at start, saddle and product (Å; atoms numbered as listed): O3–C4 1.45, 2.38, 4.02; N6–H17 1.01, 1.17, 2.78; C1–H17 2.52, 1.58, 1.09


CNC(N)=C(C)C → C[NH2+]C([NH-])=C(C)C ([1,3] hydrogen shift)

Reactant (Å):
C 1.84 1.76 -0.36
N 1.41 0.39 -0.63
C 0.03 0.16 -0.57
N -0.66 0.90 -1.54
C -0.57 -0.66 0.32
C -2.01 -1.05 0.22
C 0.16 -1.25 1.50
H 1.56 2.10 0.65
H 1.39 2.43 -1.08
H 2.92 1.82 -0.46
H 1.91 -0.26 -0.05
H -0.22 0.81 -2.45
H -1.64 0.69 -1.59
H -2.65 -0.47 0.89
H -2.41 -0.95 -0.79
H -2.14 -2.10 0.51
H 0.35 -2.32 1.37
H 1.11 -0.76 1.70
H -0.45 -1.15 2.40

Transition state (Å), 49.6 kcal/mol above it:
C 1.67 1.61 -0.11
N 1.32 0.42 -0.88
C -0.11 -0.01 -0.79
N -0.46 0.37 -2.05
C -0.66 -0.57 0.30
C -2.11 -0.94 0.31
C 0.11 -0.90 1.55
H 1.63 1.42 0.96
H 0.96 2.39 -0.37
H 2.67 1.94 -0.39
H 1.97 -0.34 -0.74
H 0.90 0.62 -2.02
H -1.40 0.19 -2.37
H -2.65 -0.42 1.11
H -2.59 -0.69 -0.63
H -2.25 -2.01 0.48
H -0.01 -1.95 1.82
H 1.18 -0.72 1.45
H -0.24 -0.32 2.41

Product (Å), at 39.7 kcal/mol:
C 1.57 1.72 -0.18
N 1.27 0.44 -0.86
C -0.21 0.09 -0.84
N -0.70 0.64 -1.93
C -0.61 -0.65 0.23
C -2.06 -1.05 0.32
C 0.23 -1.03 1.41
H 1.36 1.60 0.88
H 0.90 2.46 -0.61
H 2.61 1.99 -0.34
H 1.83 -0.32 -0.50
H 1.42 0.55 -1.87
H -1.71 0.54 -1.97
H -2.62 -0.44 1.03
H -2.55 -0.97 -0.65
H -2.15 -2.09 0.65
H 0.21 -2.11 1.59
H 1.29 -0.75 1.33
H -0.13 -0.56 2.33

Bond lengths, start to saddle to product (Å; atoms in order): N4–H12 1.01, 1.39, 2.13; N2–H12 2.48, 1.23, 1.02


CSC#CC(C)CCO → CS/C=C1/OCCC1C

Reactant (Å):
C -0.44 -0.98 -4.14
S -0.38 -1.99 -2.65
C -0.28 -0.79 -1.48
C -0.20 0.06 -0.62
C -0.09 1.07 0.44
C 1.37 1.46 0.70
C -0.84 0.62 1.71
C -0.43 -0.72 2.28
O 0.87 -0.59 2.87
H -1.31 -0.32 -4.12
H -0.53 -1.67 -4.98
H 0.47 -0.40 -4.24
H -0.61 1.97 0.08
H 1.95 0.59 1.01
H 1.81 1.87 -0.21
H 1.42 2.20 1.49
H -1.91 0.55 1.47
H -0.73 1.38 2.47
H -1.15 -1.02 3.04
H -0.42 -1.48 1.50
H 1.11 -1.44 3.24

Transition state (Å), 50.9 kcal/mol above it:
C 0.22 -0.68 -3.00
S 0.22 -2.27 -2.14
C 0.30 -1.87 -0.49
C 0.31 -0.71 0.13
C -0.17 0.71 0.20
C 0.93 1.75 0.03
C -0.84 0.80 1.60
C -0.84 -0.62 2.16
O 0.39 -1.15 1.63
H -0.70 -0.13 -2.81
H 0.29 -0.89 -4.07
H 1.08 -0.09 -2.69
H -0.92 0.85 -0.57
H 1.72 1.60 0.77
H 1.37 1.69 -0.96
H 0.53 2.76 0.16
H -1.84 1.22 1.56
H -0.23 1.44 2.25
H -0.82 -0.67 3.24
H -1.67 -1.21 1.76
H 0.34 -2.13 1.09

Product (Å), at -28.5 kcal/mol:
C 1.94 -0.70 -2.74
S 0.26 -1.19 -2.32
C 0.45 -1.54 -0.62
C -0.16 -0.80 0.32
C -0.99 0.45 0.16
C -0.10 1.67 -0.05
C -1.73 0.48 1.50
C -0.72 -0.16 2.44
O -0.06 -1.14 1.64
H 2.22 0.21 -2.21
H 1.97 -0.52 -3.81
H 2.64 -1.50 -2.49
H -1.67 0.35 -0.68
H 0.61 1.78 0.77
H 0.47 1.57 -0.97
H -0.70 2.58 -0.10
H -2.63 -0.13 1.45
H -2.01 1.49 1.80
H 0.01 0.56 2.80
H -1.17 -0.67 3.29
H 1.03 -2.41 -0.33

Changing bonds at start, saddle and product (Å; atoms numbered as listed): O9–H21 0.96, 1.12, 2.57; C3–H21 4.96, 1.60, 1.08; C4–O9 3.71, 1.57, 1.37